Calculated reaction path (gas phase, electronic energies; ±1.8 kJ/mol)

C[C+](C)C(C)(C)C → C[C+](C)CC(C)C

Start (Å)
C -0.5 -0.1 -1.9
C -0.6 -0.3 -0.5
C -1.9 -0.8 0.1
C 0.5 0.0 0.4
C 1.9 -0.0 -0.2
C -0.1 1.5 0.5
C 0.5 -0.6 1.8
H -0.2 -1.1 -2.3
H 0.3 0.6 -2.2
H -1.5 0.1 -2.4
H -2.7 -0.5 -0.6
H -2.1 -0.5 1.1
H -1.8 -1.8 0.1
H 2.0 0.5 -1.1
H 2.2 -1.1 -0.4
H 2.6 0.4 0.5
H -1.0 1.8 -0.1
H -0.3 1.7 1.5
H 0.7 2.2 0.1
H -0.5 -0.6 2.3
H 1.3 -0.2 2.4
H 0.8 -1.7 1.7

Saddle point (Å), 66 kJ/mol above the start
C -0.4 -0.0 -1.9
C -0.7 0.2 -0.4
C -1.9 -0.7 0.2
C 0.6 0.2 0.5
C 1.9 -0.1 -0.2
C 0.1 1.5 0.6
C 0.5 -0.7 1.8
H 0.1 -1.0 -2.0
H 0.3 0.7 -2.3
H -1.3 0.0 -2.4
H -2.7 -0.6 -0.5
H -2.2 -0.3 1.2
H -1.5 -1.7 0.2
H 2.1 0.6 -1.0
H 2.0 -1.1 -0.6
H 2.7 0.1 0.5
H -1.2 1.2 -0.4
H -0.6 1.8 1.4
H 0.5 2.2 -0.1
H -0.4 -0.4 2.4
H 1.4 -0.5 2.4
H 0.5 -1.7 1.5

Product (Å), 2 kJ/mol from the start
C -0.6 0.3 -1.9
C -1.1 0.7 -0.5
C -2.0 -0.4 0.1
C 0.9 -0.0 0.7
C 2.1 -0.3 -0.2
C 0.1 1.1 0.5
C 0.7 -0.9 1.8
H -0.1 -0.7 -1.9
H 0.1 1.0 -2.3
H -1.5 0.2 -2.5
H -2.9 -0.4 -0.5
H -2.3 -0.1 1.1
H -1.6 -1.3 0.2
H 2.0 0.2 -1.1
H 2.3 -1.4 -0.3
H 2.9 0.1 0.4
H -1.6 1.6 -0.6
H -0.4 1.5 1.4
H 0.6 1.9 -0.0
H -0.3 -0.8 2.2
H 1.4 -0.6 2.6
H 0.9 -2.0 1.6

Changing bonds at start, saddle and product (Å; atoms numbered as listed): C2-C4 1.44, 1.64, 2.47; C6-H17 1.09, 1.56, 2.10; C2-C6 2.11, 1.78, 1.61; C2-H17 2.10, 1.15, 1.09


C/C([SiH3])=C1\C\C1=N\O → CC([SiH3])C1=C(N=O)C1 ([1,5] hydrogen shift)

Start (Å)
C -0.9 -1.5 -1.5
C -0.6 -0.5 -0.5
Si -2.0 0.7 0.1
C 0.6 -0.3 -0.0
C 2.1 -0.7 -0.1
C 1.6 0.4 0.7
N 1.9 1.3 1.5
O 0.8 2.1 1.9
H -0.1 -2.1 -1.7
H -1.7 -2.2 -1.1
H -1.3 -1.1 -2.4
H -1.7 2.1 -0.3
H -3.2 0.3 -0.5
H -2.1 0.6 1.6
H 2.7 -0.5 -1.0
H 2.4 -1.6 0.4
H 1.2 2.8 2.5

Saddle point (Å), 185 kJ/mol above the start
C -0.6 -0.5 -1.7
C -0.4 0.0 -0.3
Si -2.0 0.7 0.6
C 0.5 -0.5 0.5
C 1.9 -1.2 0.7
C 1.5 0.1 1.3
N 1.9 1.4 0.9
O 0.9 2.1 0.6
H 0.3 -0.8 -2.2
H -1.2 -1.4 -1.6
H -1.1 0.2 -2.3
H -2.6 1.7 -0.2
H -2.9 -0.5 0.6
H -1.6 1.1 1.9
H 2.6 -1.3 -0.1
H 1.9 -2.1 1.4
H 0.1 1.3 -0.1

Product (Å), 94 kJ/mol from the start
C -0.6 -0.5 -1.8
C -0.4 0.5 -0.6
Si -2.0 0.4 0.4
C 0.7 0.1 0.2
C 1.5 -1.2 0.8
C 1.6 0.3 1.1
N 2.4 1.2 1.9
O 2.0 2.4 1.7
H 0.3 -0.4 -2.5
H -0.7 -1.5 -1.5
H -1.4 -0.2 -2.5
H -3.1 0.8 -0.4
H -2.2 -1.0 1.0
H -1.9 1.4 1.6
H 2.2 -1.6 0.1
H 1.0 -1.8 1.5
H -0.3 1.5 -0.9

Changing bonds at start, saddle and product (Å; atoms numbered as listed): O8-H17 0.96, 1.35, 3.59; C2-H17 4.74, 1.34, 1.09